Isomers, calculated energies in eV (gas phase, no zero-point energy; best shapes found; ±0.03 eV)

NCCC(=O)SCC(N)=O  0.00
NCCC(=O)NC(=O)CS  0.04
NCCC1(O)NC(=O)CS1  0.10
N=C(O)CSC(=O)CCN  0.56
NCCC(=O)S/C=C(\N)O  0.85
NC(=O)CSC1(O)CCN1  0.97
N=C1CSC(O)(CCN)O1  0.98

CC#CCC(=O)SCC(=O)OC  0.00
CC#C/C=C(/O)SCC(=O)OC  0.73
CC#C/C=C1\OC(O)(OC)CS1  0.87
COC(=O)CSC(=O)CC1=CC1  1.06
COC(=O)CSC1C=C=C(C)O1  2.05